Calculated reactions (electronic energies, gas phase; reactants and products apart; machine-learned potential, ±0.8 kcal/mol)

C[C@H]1[C@H:1](O)[C@@:2]1(C)[O:3]/C(Cl)=[CH:4]/Cl>>CC1[C:1](O)=[C:2]1C.ClC(=[O:3])[CH2:4]Cl
broken C1-H5, C2-O3; formed C4-H5
barrier 53.8 kcal/mol; ΔE 18.8 kcal/mol

N=CO[C:1](=O)[Cl:2].O=[C:3]=[N:4]CBr>>N=CO[C:1](=O)[N:4](CBr)[C:3](=O)[Cl:2]
broken C1-Cl2; formed C1-N4, Cl2-C3
barrier 30.4 kcal/mol; ΔE -15.6 kcal/mol

O=C(Cl)O[CH:2]=[NH:1].O=[C:3]=N[CH2:4]Br>>O=C(Cl)O[CH2:2][NH:1][C:3](=O)/N=[CH:4]\Br
broken C4-H5; formed N1-C3, C2-H5
barrier 35.4 kcal/mol; ΔE -22.0 kcal/mol